Calculated reaction energies (electronic energies, gas phase; relative to separate molecules; machine-learned potential, ±3 kJ/mol)

reaction, reaction energy (kJ/mol)
C=C1CC1=S.NC1CC1(F)F>>C=C1CC1(S)C(F)(F)CC=N  -217
C=C1CC1=S.NC1CC1(F)F>>FC1(F)C[C@@H]1NC[C@@H]1CC1=S  -113
C=C1CC1=S.NC1CC1(F)F>>C[C@@]1(N[C@@H]2CC2(F)F)CC1=S  -121
C=C1CC1=S.NC1CC1(F)F>>N[C@@H]1[C@H](CC2=C(S)C2)C1(F)F  -80
C=C1CC1=S.NC1CC1(F)F>>CC1=C(S[C@@H]2[C@@H](N)C2(F)F)C1  -80
CC(C=[NH2+])[SiH-]F>>CC(C=N)[SiH2]F  -115
CC(C=[NH2+])[SiH-]F>>C/C(CN)=[SiH]/F  14